[R]CC=O with hydrogen chloride (addition): computed barriers for 9 substituents R (gas phase, electronic energies; relative to separate molecules; lowest routes found)

R = phenyl: Cl.O=CCc1ccccc1 → OC(Cl)Cc1ccccc1

R,barrier / kJ/mol,reaction energy / kJ/mol
difluoromethyl,106 ± 2,-53 ± 2
trifluoromethoxy,115 ± 3,-55 ± 3
H,93 ± 1,-48 ± 1
acetamido,103 ± 2,-60 ± 2
cyclopropyl,89 ± 2,-51 ± 2
phenyl,96 ± 3,-53 ± 3
formyl,101 ± 2,-60 ± 2
methoxymethyl,99 ± 2,-55 ± 2
vinyl,95 ± 2,-55 ± 2